Calculated relative energies of isomers, kJ/mol (gas phase, no zero-point energy; best shapes found; ±3 kJ/mol)

CC(=O)Oc1ccc(F)[nH]1  0
CC(=O)OC1C=CC(F)=N1  18
CC(=O)OC1=NC(F)C=C1  32
C=C(O)Oc1ccc(F)[nH]1  117
CC(=O)[OH+][c-]1ccc(F)n1  251